Calculated relative energies of isomers, kJ/mol (gas phase, no zero-point energy; best shapes found; ±1.8 kJ/mol)

C=C1CNC(C)(CN)C1 < C=C(C)C/N=C(\C)CN < C=C(C)CNC1(C)CN1
0, 37, 103

C#CC(F)=C=C < C=C=C=C=CF < C#CC(F)C#C < C#CC1=C(F)C1 < C=C1C2=CC12F < C=C=C1C=C1F
0, 8, 20, 76, 97, 108